[1,4] shift of a group, calculated (electronic energies, gas phase; closed-shell steps only)

(reaction energy, barrier; kJ/mol)
O=CSC1CC1 | C1=[S+][CH-]CCO1 | +136 ± 2 | 292 ± 2
C=C(/C=N/C)SC | C=C([S-])C=[N+](C)C | +84 ± 2 | 273 ± 2
CC=C=COC(F)(F)F | C/C=C(\F)[CH-][O+]=C(F)F | +204 ± 9 | 348 ± 3
CC(=O)[SH+]CC1CO1 | CC(=O)[O+]1CC1CS | -5 ± 2 | 10 ± 2
CC(C)=C(C)NOO | C/C(=[NH+]/[O-])C(C)(C)O | -254 ± 2 | 52 ± 9
C=C(C)C1=CC(=O)C=CC1([O-])O | C/C(CO)=C1/C=C([O-])C=CC1=O | -32 ± 2 | 161 ± 9